Computed barriers and reaction energies (gas phase, no zero-point energy; products apart; closed-shell steps only)

C[NH:1]C1=[C:2](C[NH2:3])CCN1>>C/[N:1]=C1\NCC[CH:2]1C[NH2:3]
broken N1–H4, N3–H5; formed C2–H5, N3–H4
barrier 54.9 ± 0.7 kcal/mol, ΔE -13.2 ± 0.6 kcal/mol

CNC1=[C:1](CN)CC[NH:2]1>>CNC1=[N:2]CC[CH:1]1CN
broken N2–H3; formed C1–H3
barrier 77.4 ± 0.6 kcal/mol, ΔE -16.1 ± 0.6 kcal/mol


O=C(Cl)[CH2:1]/C=C1/[NH:2][C:3]1=S>>O=C(Cl)/[CH:1]=C/C(=[NH:2])[CH:3]=S
broken C1–H4, N2–C3; formed C3–H4
barrier 38.2 ± 0.6 kcal/mol, ΔE -25.4 ± 0.6 kcal/mol

O=C(Cl)[CH2:1]/C=C1/NC1=[S:2]>>O=C(Cl)/[CH:1]=C/C1=C([SH:2])N1
broken C1–H3; formed S2–H3
barrier 47.8 ± 0.7 kcal/mol, ΔE 21.1 ± 0.6 kcal/mol

O=C(Cl)C/C=[C:1]1/[NH:2][C:3]1=S>>O=C(Cl)C/C=[CH:1]\[N:2]=[C:3]=S
broken C1–C3, N2–H4; formed C1–H4
barrier 54.2 ± 0.6 kcal/mol, ΔE -43.5 ± 0.6 kcal/mol

O=[C:1](Cl)[CH2:2]/C=C1/NC1=[S:3]>>O=[C:1](Cl)[S:3]C1=C(C=[CH2:2])N1
broken C1–C2; formed C1–S3
barrier 63.8 ± 0.7 kcal/mol, ΔE 25.7 ± 0.6 kcal/mol

ClC(=[O:1])[CH2:2]/C=C1/N[C:3]1=[S:4]>>ClC1=[CH:2]C=C2N[C:3]2([SH:4])[O:1]1
broken C2–H5; formed O1–C3, S4–H5
barrier 70.8 ± 0.7 kcal/mol, ΔE 26.9 ± 0.6 kcal/mol


C=N[CH:1](O)[CH2:2][O:3]C#[N:4]>>C(=[O:3])=[NH:4].C=N[C:1](O)=[CH2:2]
broken C1–H5, C2–O3; formed N4–H5
barrier 41.7 ± 0.6 kcal/mol, ΔE -13.9 ± 0.6 kcal/mol

C=[N:1][CH:2](COC#N)[OH:3]>>C=[NH:1].N#COC[CH:2]=[O:3]
broken N1–C2, O3–H4; formed N1–H4
barrier 45.3 ± 0.6 kcal/mol, ΔE 19.8 ± 0.6 kcal/mol

C=NC(CO[C:2]#[N:3])[OH:1]>>C=NC1CO[C:2](=[NH:3])[O:1]1
broken O1–H4; formed O1–C2, N3–H4
barrier 56.1 ± 0.6 kcal/mol, ΔE -20.3 ± 0.6 kcal/mol

C=NC(O)[CH2:1][O:2]C#[N:3]>>C=NC(O)[CH2:1][N:3]=C=[O:2]
broken C1–O2; formed C1–N3
barrier 58.6 ± 0.6 kcal/mol, ΔE -28.0 ± 0.6 kcal/mol

N#[C:5][O:4][CH2:3][CH:2](O)N=[CH2:1]>>N#[C:5][CH2:1]/N=[CH:2]/O.[CH2:3]=[O:4]
broken C2–C3, O4–C5; formed C1–C5
barrier 61.4 ± 0.6 kcal/mol, ΔE -4.7 ± 0.6 kcal/mol

C=N[CH:1]([OH:2])[CH2:3]OC#N>>C=N[CH:1]=[O:2].N#CO[CH3:3]
broken C1–C3, O2–H4; formed C3–H4
barrier 95.2 ± 0.6 kcal/mol, ΔE 13.3 ± 0.6 kcal/mol


C[C@@H:1]1CC[C@H:2]1[NH:3]N>>C[CH2:1]CC/[CH:2]=[N:3]/N
broken C1–C2, N3–H4; formed C1–H4
barrier 61.8 ± 2.1 kcal/mol, ΔE -13.7 ± 0.5 kcal/mol

C[C@@H:1]1[CH2:2][CH2:3][C@H:4]1NN>>C[CH:1]=[CH2:2].NN[CH:4]=[CH2:3]
broken C1–C4, C2–C3
barrier 73.5 ± 2.1 kcal/mol, ΔE 17.9 ± 0.5 kcal/mol

C[C@@H]1CC[C@H:1]1[NH:2][NH2:3]>>CC1CC[C:1]1=[NH:2].[NH3:3]
broken C1–H4, N2–N3; formed N3–H4
barrier 74.6 ± 0.6 kcal/mol, ΔE -14.1 ± 0.5 kcal/mol

C[C@@H]1C[CH2:1][C@H:2]1[NH:3]N>>CC(C[CH3:1])/[CH:2]=[N:3]/N
broken C1–C2, N3–H4; formed C1–H4
barrier 85.1 ± 0.5 kcal/mol, ΔE -14.9 ± 0.5 kcal/mol

C[C@@H]1C[CH2:1][C@H:2]1[NH:3]N>>CC(C[CH3:1])/[CH:2]=[N:3]\N
broken C1–C2, N3–H4; formed C1–H4
barrier 87.9 ± 0.5 kcal/mol, ΔE -14.0 ± 0.5 kcal/mol


C[C@@H]1N(N)C(=O)[C@H:2]([NH2:3])[O:1]1>>CC(N(N)C(=O)[CH:2]=[NH:3])[OH:1]
broken O1–C2, N3–H4; formed O1–H4
barrier 51.5 ± 0.6 kcal/mol, ΔE 11.9 ± 0.7 kcal/mol

C[C@H:1]1[O:2][C@@H:3]([NH2:4])C(=[O:5])[N:6]1N>>C[CH:1]=[O:2].N/[N:6]=C(/[CH:3]=[NH:4])[OH:5]
broken C1–N6, O2–C3, N4–H7; formed O5–H7
barrier 61.6 ± 0.6 kcal/mol, ΔE 32.5 ± 0.6 kcal/mol

N[C@H]1C(=O)N(N)[C@@H:2]([CH3:1])[O:3]1>>NC(C(=O)N(N)[CH:2]=[CH2:1])[OH:3]
broken C1–H4, C2–O3; formed O3–H4
barrier 73.9 ± 0.6 kcal/mol, ΔE 11.0 ± 0.6 kcal/mol

C[C@H:1]1O[C@@H](N)[C:2](=O)[N:3]1N>>C/[C:1](OC(N)[CH:2]=O)=[N:3]\N
broken C1–H4, C2–N3; formed C2–H4
barrier 77.6 ± 0.7 kcal/mol, ΔE 21.5 ± 0.7 kcal/mol

C[C@H]1O[C@@H:1](N)C(=[O:2])N1N>>CC1O[C:1](N)=C([OH:2])N1N
broken C1–H3; formed O2–H3
barrier 86.6 ± 0.6 kcal/mol, ΔE 27.8 ± 0.6 kcal/mol


CC[C@@H:1]([OH:2])[C@H:3](C#N)C=[S:4]>>CC[CH:1]=[O:2].N#C/[CH:3]=C/[SH:4]
broken C1–C3, O2–H5; formed S4–H5
barrier 29.7 ± 0.6 kcal/mol, ΔE 11.1 ± 0.6 kcal/mol

CC[C@@H:1]([OH:2])[C@H:3](C#[N:4])C=S>>CC[CH:1]=[O:2].S=C[CH:3]=C=[NH:4]
broken C1–C3, O2–H5; formed N4–H5
barrier 38.9 ± 0.6 kcal/mol, ΔE 30.1 ± 0.6 kcal/mol

C[CH2:1][C@@H:2](O)[C@H:3](C#N)C=[S:4]>>C/[CH:1]=[CH:2]\O.N#C/[CH:3]=C/[SH:4]
broken C1–H5, C2–C3; formed S4–H5
barrier 39.6 ± 0.6 kcal/mol, ΔE 19.6 ± 0.6 kcal/mol

CC[C@@H]([OH:1])[C@H:2](C#N)C=[S:3]>>CCC([OH:1])/[C:2](C#N)=C\[SH:3]
broken O1–H4, C2–H5; formed O1–H5, S3–H4
barrier 45.5 ± 0.6 kcal/mol, ΔE -4.2 ± 0.6 kcal/mol

CC[C@@H](O)[C@@H:1](C=[S:4])[C:2]#[N:3]>>CCC(O)[c:1]1c[s:4][n:3][cH:2]1
broken C1–H5; formed C2–H5, N3–S4
barrier 72.2 ± 0.6 kcal/mol, ΔE -17.7 ± 0.6 kcal/mol

CC[C@H]([C@@H](C=S)[C:2]#[N:3])[OH:1]>>CC[C@@H]1[C@@H](C=S)[C:2](=[NH:3])[O:1]1
broken O1–H4; formed O1–C2, N3–H4
barrier 78.5 ± 0.6 kcal/mol, ΔE 8.5 ± 0.6 kcal/mol